[1,3] hydrogen shift: 6 computed examples (gas phase, no zero-point energy; closed-shell steps only; machine-learned potential)

reaction energy, barrier in kcal/mol
CC1ON=C(/C=C(\Cl)Br)[SiH2]1 | CC1ONC(=C=C(Cl)Br)[SiH2]1 | 30.6 ± 0.7 | 70.7 ± 0.7
C=C(C)N(CC)C1(C)CN1 | C=C([CH2-])[NH+](CC)C1(C)CN1 | 57.6 ± 0.7 | 77.8 ± 0.7
[O-]CCF | OC[CH-]F | 23.9 ± 0.3 | 39.6 ± 0.3
CCC(=S)C(O)CC | C/C=C(\S)C(O)CC | 4.2 ± 0.6 | 67.0 ± 0.6
COC(=O)CON | CO/C(O)=C\ON | 31.7 ± 0.5 | 75.0 ± 0.5
CSSC(C=O)CC(=S)S | CSSC(C=O)C=C(S)S | 8.9 ± 0.7 | 66.9 ± 0.7